Calculated reactions, lowest barriers found (gas phase, electronic energies; products apart; closed-shell steps only; ±0.6 kcal/mol)

Start: C/C(=C\C#N)B(O)O
* C=C(C=C=N)B(O)O, barrier 63.7 kcal/mol, reaction energy +26.1 kcal/mol  ([1,5] hydrogen shift)
* C/C=C\C#N.O=BO, barrier 70.7 kcal/mol, reaction energy +25.5 kcal/mol
* CC1(CC#N)OB1O, barrier 74.8 kcal/mol, reaction energy +32.1 kcal/mol
* CC1(C=C=N)OB1O, barrier 85.7 kcal/mol, reaction energy +56.8 kcal/mol
* N=C1C=C(B(O)O)C1, barrier 104.3 kcal/mol, reaction energy +26.0 kcal/mol


Start: C/C=C(/C)c1ccc(N)cc1
* CC1(c2ccc(N)cc2)CC1, barrier 73.2 kcal/mol, reaction energy +8.3 kcal/mol